Computed barriers for different R in [R]C(=C)C1CO1 (gas phase, no zero-point energy; closed-shell steps only; lowest routes found)

R = benzyl: C=C(Cc1ccccc1)C1CO1 → C=C(CC=O)Cc1ccccc1

R,barrier / kcal/mol,reaction energy / kcal/mol
trifluoromethyl,53.1 ± 2.1,-21.0 ± 0.6
fluoro,51.2 ± 2.1,-22.2 ± 0.4
propargyl,52.9 ± 2.0,-21.9 ± 0.3
dimethylphosphino,53.3 ± 2.1,-20.8 ± 0.6
H,50.0 ± 2.0,-20.9 ± 0.2
2-furyl,52.5 ± 2.1,-22.7 ± 0.4
tert-butyl,52.4 ± 2.0,-21.5 ± 0.4
ethynyl,52.8 ± 2.1,-21.2 ± 0.3
fluoromethyl,52.5 ± 2.1,-21.7 ± 0.5
chloro,52.5 ± 2.1,-21.3 ± 0.4
silyl,53.0 ± 2.1,-20.4 ± 0.4
dimethylamino,53.2 ± 2.1,-23.0 ± 0.6
mercapto,51.9 ± 2.0,-21.7 ± 0.4
2-thienyl,52.5 ± 2.1,-21.0 ± 0.7
acetamido,55.1 ± 2.1,-20.0 ± 0.6
4-methoxyphenyl,52.6 ± 2.1,-22.5 ± 0.5
methyl,51.9 ± 2.0,-21.7 ± 0.2
2-hydroxyethyl,51.9 ± 2.0,-20.6 ± 0.3
cyclobutyl,51.9 ± 2.0,-21.8 ± 0.4
methylsulfinyl,53.2 ± 2.1,-20.9 ± 0.6
vinyl,53.8 ± 2.0,-22.3 ± 0.3
hydroxymethyl,54.5 ± 2.0,-21.7 ± 0.3
chloromethyl,53.6 ± 2.1,-22.1 ± 0.5
allyl,52.0 ± 2.0,-21.9 ± 0.3
4-methylphenyl,51.9 ± 2.1,-22.1 ± 0.5
bromo,53.0 ± 2.0,-21.1 ± 0.4
benzyl,52.6 ± 2.1,-21.9 ± 0.5
4-pyridyl,51.8 ± 2.2,-21.8 ± 0.8
2-oxopropyl,48.7 ± 2.1,-22.3 ± 0.4
cyclopropyl,52.1 ± 2.0,-21.8 ± 0.3
hydroxy,54.6 ± 2.0,-20.8 ± 0.2
4-chlorophenyl,51.7 ± 2.2,-22.0 ± 0.8
ethyl,52.8 ± 2.0,-21.5 ± 0.3
methoxy,52.8 ± 2.0,-24.5 ± 0.3
4-fluorophenyl,51.7 ± 2.2,-22.1 ± 0.8
isopropyl,52.1 ± 2.0,-20.8 ± 0.3
formyl,54.0 ± 2.0,-22.1 ± 0.3
aminomethyl,52.4 ± 2.1,-22.2 ± 0.5
methoxycarbonyl,52.3 ± 2.0,-21.8 ± 0.4
4-aminophenyl,51.9 ± 2.2,-22.5 ± 0.8
phenyl,51.6 ± 2.1,-22.0 ± 0.4